Calculated relative energies of isomers, kJ/mol (electronic energies, gas phase; best shapes found; from a machine-learned potential, ±2 kJ/mol)

isomer,energy
C=N[C@H](C)C[C@H](O)P,0
C[C@@H]1C[C@@H](P)ON1C,100
CC(CC=P)N(C)O,145

isomer,energy
CC(F)N(S)NP,0
CC(F)[NH+]([S-])NP,61
CC(F)N([S-])[NH2+]P,107
CC(F)[NH+](S)N[PH-],210